Computed reactions, easiest found (gas phase, electronic energies; reactants and products apart; from a machine-learned potential, ±0.9 kcal/mol)

Reactions of C/C(O)=C1/CO1.O[C@@H]1S[C@]1(F)Cl
- C/C(O)=C1/CO1.O=CC(F)(S)Cl: barrier 18.9 kcal/mol, energy change -4.4 kcal/mol
- C/C(O)=C1/C[O+]1[C@](F)(Cl)[C@H](O)[S-]: barrier 43.2 kcal/mol, energy change 36.3 kcal/mol